Computed reactions, easiest found (gas phase, electronic energies; products apart; closed-shell steps only; machine-learned potential)

Start: C=C(Cl)[C@H](CC)[C@H](S)C=N

| product | barrier (kJ/mol) | reaction energy (kJ/mol) | kind |
|---|---|---|---|
| CC/C=C(/C)Cl.N=CC=S | 158 ± 3 | +85 ± 3 |  |
| CC/C=C(\Cl)CN/C=C\S | 182 ± 3 | +16 ± 3 | [3,3] sigmatropic shift |
| CC/C=C(/C)Cl.N=C=CS | 310 ± 3 | +120 ± 3 |  |
| C=C=C(CC)C(S)C=N.Cl | 317 ± 3 | +123 ± 3 | loss of hydrogen chloride |
| CC[C@@H]1[C@H](S)C=N[C@]1(C)Cl | 359 ± 3 | -81 ± 3 |  |
| C#N.C=C(Cl)C(CC)CS | 427 ± 3 | +45 ± 3 | loss of hydrogen cyanide |


Start: C=C[C@H](C)[C@@H](N)COCCl

| product | barrier (kJ/mol) | reaction energy (kJ/mol) | kind |
|---|---|---|---|
| C[C@H]1[C@H](C)N[C@H]1COCCl | 326 ± 3 | +23 ± 3 |  |
| C=CC(C)C=N.COCCl | 346 ± 3 | +91 ± 3 |  |
| C[C@@H]1C[C@@H]1[C@@H](N)COCCl | 351 ± 9 | +29 ± 3 |  |
| C=CCC.N=CCOCCl | 424 ± 3 | +91 ± 3 |  |


Start: CBOC(C)(C)C(C)Cl

| product | barrier (kJ/mol) | reaction energy (kJ/mol) | kind |
|---|---|---|---|
| C=CC(C)(C)OBC.Cl | 242 ± 3 | +91 ± 3 | loss of hydrogen chloride |
| C=C(C)C(C)Cl.CBO | 279 ± 3 | +67 ± 3 |  |
| CB=O.CC(C)C(C)Cl | 370 ± 3 | -32 ± 3 |  |